[1,3] shift of a group, calculated (gas phase, no zero-point energy; closed-shell steps only)

(barrier, reaction energy; eV)
C[C@@]12NC=C(NO[C@H]1Br)O2>>C[C@@]12N[C@@H](O[C@H]1Br)C(=N)O2  0.01 ± 0.03  -3.73 ± 0.03
[NH2+]=C1C=CC(=CCC2CC2)C=C1>>Nc1ccc(C2C[CH+]CC2)cc1  1.39 ± 0.04  0.77 ± 0.09
CCC(O)(F)C#CCF>>CCC(O)=C=C(F)CF  2.38 ± 0.03  0.19 ± 0.03
N#COCCCl>>O=C=NCCCl  2.77 ± 0.02  -1.18 ± 0.02